Isomers, calculated energies in kcal/mol (gas phase, electronic energies; best shapes found; from a machine-learned potential, ±0.6 kcal/mol)

isomer,energy
C/C(CN)=N\C1(C)CS1,0.0
CC(=C\S)/N=C(\C)CN,1.5
C/C(CN)=N/C1(C)CS1,1.7
C=C(CN)/N=C(/C)CS,4.3

isomer,energy
C=C1CC(C)(OC)CN1,0.0
C=C(C)NCC(=C)OC,13.0
[CH-]=C1CC(C)(OC)C[NH2+]1,68.1

isomer,energy
N=CC/C(N)=C(/Br)C(=O)F,0.0
NC1C/C(=C(/Br)C(=O)F)N1,9.2
[NH3+]C1CC(/C(Br)=C(\[O-])F)=N1,47.9

isomer,energy
C/C=N/C#CC[SiH3],0.0
C=CNC#CC[SiH3],5.0
CCN=C=C1C[SiH2]1,5.1
CCN=C=C=C[SiH3],8.3
C/C=N\[C]C1C[SiH2]1,21.6

isomer,energy
CC1CNN=C1Br,0.0
C[C@H]1CN=N[C@H]1Br,2.5
CC1CN=[NH+][C-]1Br,25.3
C=[NH+][N-]/C(Br)=C/C,33.1
CC1=C(Br)[N-][NH2+]C1,38.2

isomer,energy
C=C(BOC(C)=O)C(=S)Cl,0.0
C=C1BSC1(Cl)OC(C)=O,16.8
CC(=O)OCC1=C(Cl)SB1,25.0
B/C(=C/OC(C)=O)C(=S)Cl,39.5
B/C(=C\OC(C)=O)C(=S)Cl,40.9
C=C1OC[C@H]2BS[C@]2(Cl)O1,48.3

isomer,energy
C/C=C\C=P\C,0.0
C/C=C(/C)C=P,2.0
CC=C=CPC,14.2
CCC1=CP1C,14.5
C#CC(C)PC,17.4

isomer,energy
S=C1OCNCC1Cl,0.0
OCNCC(Cl)=C=S,27.3
O/C=[NH+]/C/C(Cl)=C/[S-],43.6

isomer,energy
CC(=S)C(=N)CCO,0.0
CC1SOCCC1=N,2.9
C=C(S)C(=N)CCO,8.2
C=C1SC1(N)CCO,10.2

isomer,energy
CN1C=NCCC1Cl,0.0
CN1CCC=NC1Cl,8.4
Cl[C@H]1N[C@@H]2CCN1C2,9.0
C=NCCC/N=C/Cl,25.5